Isomers, calculated energies in kcal/mol (gas phase, no zero-point energy; best shapes found; from a machine-learned potential, ±0.8 kcal/mol)

N#CN1CC(=O)C/C1=N\C=O < CC1(N=C=O)C(=O)CN1C#N < N#CN1C[C@]2(O)C[C@]12N=C=O < CN(C#N)C1(N=C=O)CC1=O < O=C1N=C=NCC2(O)C/C2=N\1 < N=C=NCC1(O)C=C1N=C=O < N#CN1C[C@]23C[C@]12N=C(O)O3
0.0, 12.4, 38.5, 40.1, 48.2, 49.9, 57.7